Isomers by computed energy, kcal/mol (gas phase, no zero-point energy; best shapes found; ±0.6 kcal/mol)

isomer,energy
C/C=N/C#CC(C)=S,0.0
C=CNC#CC(C)=S,2.8
C=CN=C=C=C(C)S,6.8
CC(=S)C1=[C-][NH+]=CC1,10.8
C=CNC#CC(=C)S,10.9
C=C/N=C\C1=C(C)S1,15.4
CC1=C([C@]23C[C@H]2N3)S1,50.4